Lowest calculated barriers found (gas phase, no zero-point energy; reactants and products apart; ±4 kJ/mol)

CC(=O)/C=C/B(O)O.O=COO
→ CC(=O)[C@H]1O[C@@H]1B(O)O.O=CO: ΔE = -203 kJ/mol; activation energy 84 kJ/mol
→ CC1=C[C@H](B(O)O)O[C@H](OO)O1: ΔE = -6 kJ/mol; activation energy 139 kJ/mol  ([4+2] cycloaddition)
→ CC(=C=CB(O)O)OC(O)OO: ΔE = +86 kJ/mol; activation energy 213 kJ/mol  (addition)